Easiest reactions found, calculated (gas phase, electronic energies; reactants and products apart; closed-shell steps only; machine-learned potential)

From CC(=O)[C@H]1[C@@H]2CN21
  C=N/C=C/C(C)=O   ΔE = -113 ± 2 kJ/mol   activation energy 143 ± 9 kJ/mol
  C=C(O)[C@H]1[C@@H]2CN21   ΔE = 49 ± 2 kJ/mol   activation energy 291 ± 2 kJ/mol  ([1,3] hydrogen shift)
From FC1=C(S)CC1.PN1CNC1
  F[C@]1(PN2CNC2)CC[C@@H]1S   ΔE = -123 ± 3 kJ/mol   activation energy 141 ± 3 kJ/mol  (addition)
  FC1=C(SCNCNP)CC1   ΔE = -143 ± 3 kJ/mol   activation energy 144 ± 3 kJ/mol
From C[C@H]1CN[C@](C)(CF)O1
  C/C(CF)=N/CC(C)O   ΔE = 33 ± 3 kJ/mol   activation energy 249 ± 3 kJ/mol
  CC1=NCC(C)O1.CF   ΔE = 34 ± 3 kJ/mol   activation energy 348 ± 3 kJ/mol  (loss of fluoromethane)
  C=NC(C)(CF)OCC   ΔE = 82 ± 3 kJ/mol   activation energy 451 ± 3 kJ/mol
From O/C=C/SC1C=N1
  O[C@H](C=S)[C@@H]1C=N1   ΔE = -7 ± 2 kJ/mol   activation energy 131 ± 2 kJ/mol  ([3,3] sigmatropic shift)
  O[C@H](C=S)[C@H]1C=N1   ΔE = -1 ± 2 kJ/mol   activation energy 132 ± 2 kJ/mol  ([3,3] sigmatropic shift)
  OC(C=S)N1C=C1   ΔE = 147 ± 2 kJ/mol   activation energy 182 ± 2 kJ/mol  ([3,3] sigmatropic shift)
  [C-]#[N+]CS/C=C/O   ΔE = -81 ± 2 kJ/mol   activation energy 184 ± 2 kJ/mol
  N=C[C]S/C=C/O   ΔE = 68 ± 2 kJ/mol   activation energy 207 ± 2 kJ/mol
  C1=NC1.OC=C=S   ΔE = 142 ± 2 kJ/mol   activation energy 235 ± 2 kJ/mol
From COC[C@]12OC[C@H]1[C@H]2Cl
  COCC1(Cl)C=CCO1   ΔE = -150 ± 3 kJ/mol   activation energy 59 ± 3 kJ/mol
  CO/C=C1/OCCC1Cl   ΔE = -141 ± 3 kJ/mol   activation energy 256 ± 9 kJ/mol
  C=O.COCC1=CC1Cl   ΔE = 109 ± 3 kJ/mol   activation energy 305 ± 3 kJ/mol  (retro-[2+2] cycloaddition)
  CO/C=C1/[C@H](Cl)[C@@H]1CO   ΔE = -34 ± 3 kJ/mol   activation energy 330 ± 3 kJ/mol
  CO[C@]12COC[C@H]1[C@H]2Cl   ΔE = -91 ± 3 kJ/mol   activation energy 365 ± 3 kJ/mol
From Cc1ccc(C2CC2=O)cc1
  Cc1ccc(CC=C=O)cc1   ΔE = -78 ± 2 kJ/mol   activation energy 228 ± 2 kJ/mol
  C=C(C=O)c1ccc(C)cc1   ΔE = -96 ± 2 kJ/mol   activation energy 283 ± 2 kJ/mol
From CC1=NC(N=N)CC1
  CC1CCC=N1.N#N   ΔE = -203 ± 2 kJ/mol   activation energy 66 ± 2 kJ/mol  (loss of nitrogen)
  CC1=[NH+][CH-]CC1.N#N   ΔE = -44 ± 2 kJ/mol   activation energy 150 ± 3 kJ/mol  (loss of nitrogen)
  CC1=N[C-]([NH+]=N)CC1   ΔE = 36 ± 2 kJ/mol   activation energy 259 ± 2 kJ/mol  ([1,2] hydrogen shift)
  CC1=N/C(=N/N)CC1   ΔE = -45 ± 2 kJ/mol   activation energy 274 ± 2 kJ/mol  ([1,3] hydrogen shift)
From C[C@H]1C(=O)OCC[C@H]1N
  C/C=C(\O)OCCC=N   ΔE = 150 ± 3 kJ/mol   activation energy 246 ± 3 kJ/mol
  C[C@H]1C(=O)N[C@@H]1CCO   ΔE = 55 ± 3 kJ/mol   activation energy 255 ± 3 kJ/mol
  C=C[C@@H](N)[C@@H](C)C(=O)O   ΔE = 25 ± 3 kJ/mol   activation energy 294 ± 3 kJ/mol
  C[C@@H](C=O)[C@H](N)CC=O   ΔE = 89 ± 3 kJ/mol   activation energy 305 ± 3 kJ/mol
  CC(=C=O)C(N)CCO   ΔE = 133 ± 3 kJ/mol   activation energy 316 ± 3 kJ/mol
  CC1=C(O)OCCC1N   ΔE = 68 ± 3 kJ/mol   activation energy 316 ± 3 kJ/mol  ([1,3] hydrogen shift)
  CCC(=O)OCCC=N   ΔE = 42 ± 3 kJ/mol   activation energy 439 ± 3 kJ/mol
  CCOC(=O)C(C)C=N   ΔE = 37 ± 3 kJ/mol   activation energy 452 ± 3 kJ/mol